Computed reactions and their energies (gas phase, no zero-point energy; relative to separate molecules; products apart, ions in contact; closed-shell steps only)

Reactant: CC1=CCCC[SiH]1N
Product: C/C=C/CCC[Si-]=[NH2+]
Reaction energy: 35.3 ± 0.6 kcal/mol

Reactant: CC1=CCCC[SiH]1N
Product: C[C@]12CCCC[Si@H]1N2
Reaction energy: 30.5 ± 0.6 kcal/mol

Reactant: CC1=CCCC[SiH]1N
Product: CC#CCCC[SiH2]N
Reaction energy: 38.0 ± 0.6 kcal/mol

Reactant: CC1=CCCC[SiH]1N
Product: C/C=C\CCC[SiH]=N
Reaction energy: 45.0 ± 0.6 kcal/mol

Reactant: CC1=CCCC[SiH]1N
Product: CC/C=C\C(C)=[SiH]\N
Reaction energy: 46.6 ± 0.6 kcal/mol

* * *

Reactant: BC(=C)O.C=C1CCC1O
Product: B[C@](C)(O)CC1=CC[C@@H]1O
Reaction energy: -14.9 ± 0.7 kcal/mol

Reactant: BC(=C)O.C=C1CCC1O
Product: BC(=C)O[C@]1(C)CC[C@H]1O
Reaction energy: -17.2 ± 0.7 kcal/mol

* * *

Reactant: COC1(C)CNCCO1
Product: C=C(CNCCO)OC
Reaction energy: 19.7 ± 0.6 kcal/mol

Reactant: COC1(C)CNCCO1
Product: C=C1CNCCO1.CO
Reaction energy: 26.8 ± 0.6 kcal/mol

Reactant: COC1(C)CNCCO1
Product: COC1(C)C[NH2+]C[CH-]O1
Reaction energy: 70.9 ± 0.6 kcal/mol

Reactant: COC1(C)CNCCO1
Product: CO/C(C)=C\NCCO
Reaction energy: 15.6 ± 0.6 kcal/mol

Reactant: COC1(C)CNCCO1
Product: C.C[C@]12CN[C@H](CO1)O2
Reaction energy: 3.5 ± 0.6 kcal/mol

Reactant: COC1(C)CNCCO1
Product: C=NCC(C)(OC)OC
Reaction energy: 22.9 ± 0.6 kcal/mol

* * *

Reactant: C[C+](C)C(C)CN
Product: CC(C)(C)C1C[NH2+]1
Reaction energy: -13.4 ± 0.5 kcal/mol

Reactant: C[C+](C)C(C)CN
Product: CCC=N.C[CH+]C
Reaction energy: 28.9 ± 0.5 kcal/mol

* * *

Reactant: CC(C)C=C=O.ClC1CC=NS1
Product: CC(C)=CC(=O)N1CCC(Cl)S1
Reaction energy: -28.4 ± 0.8 kcal/mol

Reactant: CC(C)C=C=O.ClC1CC=NS1
Product: CC(C)CC(=O)N1C=CC(Cl)S1
Reaction energy: -30.0 ± 0.8 kcal/mol

Reactant: CC(C)C=C=O.ClC1CC=NS1
Product: CC(C)/C=C(\O)N1C=CC(Cl)S1
Reaction energy: -6.4 ± 0.8 kcal/mol

Reactant: CC(C)C=C=O.ClC1CC=NS1
Product: CC(C)/C=C\[O-].ClC1C=CN=[S+]1
Reaction energy: 38.5 ± 2.2 kcal/mol

Reactant: CC(C)C=C=O.ClC1CC=NS1
Product: CC(C)/C=C(\O)[C@H]1C=NS[C@@H]1Cl
Reaction energy: -16.6 ± 0.8 kcal/mol

Reactant: CC(C)C=C=O.ClC1CC=NS1
Product: CC(C)/C=C(\O)C1(Cl)CC=NS1
Reaction energy: -16.8 ± 0.8 kcal/mol

* * *

Reactant: N=C/N=C\Cl.O[C@H](P)[C@H]1CN1
Product: O[C@H](PN/C=N\CCl)[C@H]1CN1
Reaction energy: -29.1 ± 0.8 kcal/mol

Reactant: N=C/N=C\Cl.O[C@H](P)[C@H]1CN1
Product: N/C=N\[C@H](Cl)[C@H]1N[C@H]1[C@H](O)P
Reaction energy: -26.9 ± 0.8 kcal/mol

* * *

Reactant: C[SiH2]S/C(F)=C(/C)CCl
Product: CC(=C=S)CCl.C[SiH2]F
Reaction energy: -4.2 ± 0.6 kcal/mol

Reactant: C[SiH2]S/C(F)=C(/C)CCl
Product: C=C(C)C(F)=S.C[SiH2]Cl
Reaction energy: -1.9 ± 0.6 kcal/mol

Reactant: C[SiH2]S/C(F)=C(/C)CCl
Product: C=C(C)C(F)(Cl)S[SiH2]C
Reaction energy: 3.2 ± 0.6 kcal/mol

Reactant: C[SiH2]S/C(F)=C(/C)CCl
Product: C/C(=C\Cl)C(F)=S.C[SiH3]
Reaction energy: 36.5 ± 0.6 kcal/mol

Reactant: C[SiH2]S/C(F)=C(/C)CCl
Product: C=[SiH2].CC(CCl)C(F)=S
Reaction energy: 62.0 ± 0.6 kcal/mol

Reactant: C[SiH2]S/C(F)=C(/C)CCl
Product: C[C@H](CCl)[C@@]1(F)S[Si@@H]1C
Reaction energy: -2.1 ± 0.6 kcal/mol

Reactant: C[SiH2]S/C(F)=C(/C)CCl
Product: C/C(CCl)=C(\F)[SiH](C)S
Reaction energy: -9.0 ± 0.6 kcal/mol

* * *

Reactant: O=C(Cl)C#CCS
Product: O=C=C=C(Cl)CS
Reaction energy: 2.8 ± 0.5 kcal/mol

Reactant: O=C(Cl)C#CCS
Product: O=C1C(Cl)=C1CS
Reaction energy: 13.3 ± 0.5 kcal/mol

Reactant: O=C(Cl)C#CCS
Product: OC(Cl)=C=C1CS1
Reaction energy: 20.4 ± 0.5 kcal/mol

Reactant: O=C(Cl)C#CCS
Product: Cl.O=C=C=C=CS
Reaction energy: 26.9 ± 0.5 kcal/mol

Reactant: O=C(Cl)C#CCS
Product: O=C(Cl)/C=C1\CS1
Reaction energy: -17.4 ± 0.5 kcal/mol

Reactant: O=C(Cl)C#CCS
Product: OC(Cl)=C=C=CS
Reaction energy: 21.4 ± 0.5 kcal/mol

* * *

Reactant: COCCC(C)(N)O
Product: COCCC(C)=O.N
Reaction energy: 9.3 ± 0.6 kcal/mol

Reactant: COCCC(C)(N)O
Product: COCCC(C)=N.O
Reaction energy: 14.0 ± 0.6 kcal/mol

Reactant: COCCC(C)(N)O
Product: C=C(N)CCOC.O
Reaction energy: 18.8 ± 0.6 kcal/mol

Reactant: COCCC(C)(N)O
Product: CC(N)=O.CCOC
Reaction energy: -0.1 ± 0.6 kcal/mol

Reactant: COCCC(C)(N)O
Product: C.COCCC(N)=O
Reaction energy: -3.8 ± 0.6 kcal/mol

Reactant: COCCC(C)(N)O
Product: CC(=N)O.CCOC
Reaction energy: 10.5 ± 0.6 kcal/mol

* * *

Reactant: C#CC(N)NOC
Product: C#CC=N.CON
Reaction energy: 18.2 ± 0.5 kcal/mol

Reactant: C#CC(N)NOC
Product: C#CC(=N)N.CO
Reaction energy: -29.4 ± 0.5 kcal/mol

Reactant: C#CC(N)NOC
Product: C#CC([NH3+])[N-]OC
Reaction energy: 57.4 ± 0.5 kcal/mol

Reactant: C#CC(N)NOC
Product: C#CC(N)N.C=O
Reaction energy: -21.5 ± 0.5 kcal/mol

Reactant: C#CC(N)NOC
Product: C#CNC(N)OC
Reaction energy: -32.9 ± 0.5 kcal/mol

* * *

Reactant: CNN1C=CS1.ClCC1=CS1
Product: C/[NH+]=N/C(C=S)/C=C(/[S-])CCl
Reaction energy: -36.6 ± 0.8 kcal/mol

* * *

Reactant: C[C@H]1CCC([C@H](C)N)=N1
Product: C[C@H]1CC[C@@]2(N1)N[C@H]2C
Reaction energy: 20.2 ± 0.6 kcal/mol

Reactant: C[C@H]1CCC([C@H](C)N)=N1
Product: C=CCCC(=N)C(C)N
Reaction energy: 19.6 ± 0.6 kcal/mol

Reactant: C[C@H]1CCC([C@H](C)N)=N1
Product: C.CC(N)C1=CCC=N1
Reaction energy: 20.3 ± 0.6 kcal/mol

Reactant: C[C@H]1CCC([C@H](C)N)=N1
Product: CC1CCC=N1.CC=N
Reaction energy: 23.5 ± 0.6 kcal/mol